Lowest calculated barriers found (electronic energies, gas phase; reactants and products apart)

# NC(N)ON=C=C=CO
- N#C/C=C\O.NC(N)=O: activation energy 113 ± 3 kJ/mol   ΔE = -378 ± 3 kJ/mol
- N#C/C=C/O.NC(N)=O: activation energy 120 ± 3 kJ/mol   ΔE = -367 ± 3 kJ/mol
- NC(N)ONC#CC=O: activation energy 184 ± 3 kJ/mol   ΔE = +2 ± 3 kJ/mol  ([1,5] hydrogen shift)
- NC(N)ON=C=CC=O: activation energy 197 ± 3 kJ/mol   ΔE = -80 ± 3 kJ/mol  ([1,3] hydrogen shift)

# CC1=NOC(C)(O)ON1
- CC(=N)N=O.CC(=O)O: activation energy 117 ± 3 kJ/mol   ΔE = -52 ± 3 kJ/mol  (retro-[4+2] cycloaddition)
- CC(=O)ON/C(C)=[NH+]\[O-]: activation energy 135 ± 3 kJ/mol   ΔE = +45 ± 3 kJ/mol
- CC(=O)O/N=C(/C)NO: activation energy 169 ± 3 kJ/mol   ΔE = +6 ± 3 kJ/mol
- CC(=O)ON/C(C)=N\O: activation energy 181 ± 3 kJ/mol   ΔE = -8 ± 3 kJ/mol
- CC(=O)ONC(C)N=O: activation energy 230 ± 3 kJ/mol   ΔE = +57 ± 3 kJ/mol

# C=C1CN=C1F.CC1(C)OC1S
- CC1(C)O[C@H]1S[C@@]1(C)CN=C1F: activation energy 175 ± 9 kJ/mol   ΔE = -117 ± 4 kJ/mol  (addition)
- CC1(C)O[C@H]1SC[C@@H]1CN=C1F: activation energy 210 ± 4 kJ/mol   ΔE = -107 ± 4 kJ/mol  (addition)

# O=C=C/C=C\N[SiH3]
- [SiH3]Oc1ccc[nH]1: activation energy 58 ± 2 kJ/mol   ΔE = -136 ± 2 kJ/mol
- O=C1C=CCN1[SiH3]: activation energy 153 ± 2 kJ/mol   ΔE = -139 ± 2 kJ/mol
- O=C/C=C\C=N\[SiH3]: activation energy 155 ± 2 kJ/mol   ΔE = +15 ± 2 kJ/mol  ([1,5] hydrogen shift)
- O=C1C=CC1N[SiH3]: activation energy 181 ± 2 kJ/mol   ΔE = +29 ± 2 kJ/mol  (ring closure (ring of 4))
- O=C1CC1/C=N/[SiH3]: activation energy 190 ± 2 kJ/mol   ΔE = +91 ± 2 kJ/mol